Calculated relative energies of isomers, kcal/mol (gas phase, electronic energies; best shapes found; ±0.6 kcal/mol)

C=NCC(N)C(N)=O  0
N=C1CCN(N)CO1  32
NC1=CCN(N)CO1  35
C=CC1(N)OCN1N  54
N=C=CCN(N)CO  59
[NH-]C1=CCN(N)C[OH+]1  99

NC1=CCCC1=O  0
CC1CC(=O)C1=N  27
N[C@]12C[C@H]1CC2=O  35
C=CCC(N)=C=O  40
N[C@]12C[C@H]1C=C2O  64